Computed barriers and reaction energies (gas phase, electronic energies; products apart)

reactant: CC([CH3:1])=[CH:2]C/[C:3](Br)=[CH:4]/CO
product: CC(=[CH2:1])[C@@H:2]1C[C@:3]1(Br)[CH2:4]CO
bonds: broken C1-H5; formed C2-C3, C4-H5
barrier: 2.07 ± 0.03 eV
reaction energy: +0.33 ± 0.03 eV

reactant: CC([CH3:1])=[CH:2]C/[C:3](Br)=[CH:4]/CO
product: CC(=[CH2:1])[C@H:2]1C[C@H:3](Br)[C@H:4]1CO
bonds: broken C1-H5; formed C2-C4, C3-H5
barrier: 2.56 ± 0.03 eV
reaction energy: +0.12 ± 0.03 eV

reactant: C[C:1](C)=[CH:2]C/[C:3](Br)=[CH:4]/CO
product: C[C:1]1(C)[C@@H:2]2C[C@:3]2(Br)[C@@H:4]1CO
bonds: formed C1-C4, C2-C3
barrier: 2.71 ± 0.09 eV
reaction energy: +0.50 ± 0.03 eV

reactant: CC(C)=CC/C(Br)=[CH:1]/[CH2:2][OH:3]
product: CC(C)=CCC(Br)=[CH2:1].[CH2:2]=[O:3]
bonds: broken C1-C2, O3-H4; formed C1-H4
barrier: 3.26 ± 0.09 eV
reaction energy: +0.85 ± 0.03 eV

reactant: CC(C)=CC/[C:1](Br)=[CH:2]/C[OH:3]
product: CC(C)=CC[C@H:1](Br)[C@H:2]1C[O:3]1
bonds: broken O3-H4; formed C1-H4, C2-O3
barrier: 3.30 ± 0.03 eV
reaction energy: +0.41 ± 0.03 eV